[1,3] hydrogen shift: 10 computed examples (gas phase, electronic energies; closed-shell steps only; ±0.7 kcal/mol)

(reaction energy; kcal/mol)
- COCCC(=[OH+])CC(=O)O → COCC/C(O)=C/C(O)=[OH+]: 2
- CCC(CC1CC1)OC(C)=O → C=C(O)OC(CC)CC1CC1: 28
- CCN(N)C(C)(C)C=N → CC[NH+](N)C(C)(C)[C-]=N: 68
- CC(=O)OC(C[N+](=O)[O-])P(C)C → CC(=O)OC(/C=[N+](\[O-])O)P(C)C: 13
- O/C=c1\c(S)coc1=C=S → O=CC1C(=C=S)OC=C1S: 2
- [OH+]=CCCCl → OCC[CH+]Cl: 27
- C=C(O)C(CO)SC → CSC(CO)C(C)=O: -12
- CC(=O)OC(CBr)c1cccs1 → C=C(O)OC(CBr)c1cccs1: 28
- C=N[C@@H]1NSNN[C@]1(N)CC → C=N[C@@H]1NSN[N-][C@]1([NH3+])CC: 50
- CC(=O)OC(CCF)C(C)=O → C=C(O)C(CCF)OC(C)=O: 12